Computed reactions and their energies (gas phase, no zero-point energy; from a machine-learned potential, ±2 kJ/mol)

CC[C@H]1C(=S)[C@@H]1P

| product | reaction energy (kJ/mol) | kind |
|---|---|---|
| CC/C=C1\SC1P | -36 | [1,3] shift of a group |
| CCC(C=P)C=S | -49 |  |